Calculated reactions, lowest barriers found (gas phase, electronic energies; reactants and products apart; closed-shell steps only)

{"reactant": "CC(O)=C=C1CN=C1C#N", "reactions_kcal_mol": [{"product": "C=NC(=C=C=C(C)O)C#N", "barrier": 33.2, "reaction_energy": -2.3, "error": 0.7, "type": "ring opening"}, {"product": "CC(=O)/C=C1\\CN=C1C#N", "barrier": 44.2, "reaction_energy": -24.3, "error": 0.7, "type": "[1,3] hydrogen shift"}, {"product": "CC1(O)C#CCN=C1C#N", "barrier": 54.4, "reaction_energy": 13.1, "error": 2.1, "type": "[1,3] shift of a group"}, {"product": "CC1(O)C#CCN=C=C=N1", "barrier": 54.5, "reaction_energy": 46.5, "error": 0.7, "type": "[3,3] sigmatropic shift"}, {"product": "CC(=O)C#CC/N=C/C#N", "barrier": 54.8, "reaction_energy": -11.5, "error": 0.7}, {"product": "CC(=O)C1=C2CNC21C#N", "barrier": 69.8, "reaction_energy": 43.9, "error": 0.7}, {"product": "C/C(O)=C/C1=C(C#N)N=C1", "barrier": 83.3, "reaction_energy": 7.6, "error": 0.8, "type": "[1,5] hydrogen shift"}, {"product": "C/C(O)=C\\C1=C(C#N)N=C1", "barrier": 84.9, "reaction_energy": 9.8, "error": 0.7, "type": "[1,5] hydrogen shift"}, {"product": "C.N#CC1=NCC1=C=C=O", "barrier": 94.1, "reaction_energy": 18.5, "error": 0.7, "type": "loss of methane"}]}

* * *

{"reactant": "C[C@H]1C[C@@H]1CC#CF", "reactions_kcal_mol": [{"product": "C[C@@H]1C[C@@H]2CC2=C1F", "barrier": 68.0, "reaction_energy": -11.1, "error": 2.1}]}

* * *

{"reactant": "CC(C)SCC(N)=O", "reactions_kcal_mol": [{"product": "CC(C)SCC(=N)O", "barrier": 47.0, "reaction_energy": 12.1, "error": 0.6, "type": "[1,3] hydrogen shift"}, {"product": "CC(C)SC=C=O.N", "barrier": 74.8, "reaction_energy": 37.3, "error": 0.6, "type": "loss of ammonia"}, {"product": "CCC.NC(=O)C=S", "barrier": 75.2, "reaction_energy": 25.2, "error": 2.1}, {"product": "CC1(C)SCC1(N)O", "barrier": 83.2, "reaction_energy": 20.8, "error": 0.6}, {"product": "C[C@H]1C[C@@](N)(O)CS1", "barrier": 83.3, "reaction_energy": 7.2, "error": 0.6}, {"product": "CSC(C)C.N=C=O", "barrier": 87.1, "reaction_energy": 17.6, "error": 0.6, "type": "loss of isocyanic acid"}]}

* * *

{"reactant": "C=C(N=O)B1OC1Br", "reactions_kcal_mol": [{"product": "C=C=NOB1OC1Br", "barrier": 15.1, "reaction_energy": -18.5, "error": 0.6, "type": "[1,3] shift of a group"}, {"product": "C=C(N=O)B(Br)C=O", "barrier": 26.9, "reaction_energy": -10.9, "error": 0.6}, {"product": "BrC1OB1C1=NOC1", "barrier": 32.2, "reaction_energy": -2.5, "error": 0.6, "type": "ring closure (ring of 4)"}, {"product": "C=C(B=O)/[N+]([O-])=C\\Br", "barrier": 34.8, "reaction_energy": -30.1, "error": 2.1}, {"product": "C=C(N=O)[BH-](Br)C#[O+]", "barrier": 68.0, "reaction_energy": -26.1, "error": 0.6}]}

* * *

{"reactant": "CC(C)(CO)C1CNO1", "reactions_kcal_mol": [{"product": "C=N.CC(C)(C=O)CO", "barrier": 41.7, "reaction_energy": -29.5, "error": 2.1, "type": "retro-[2+2] cycloaddition"}, {"product": "CC(C)(/C=C/NO)CO", "barrier": 91.1, "reaction_energy": -9.8, "error": 0.6}]}

* * *

{"reactant": "O=C=C1[C@@H]2[C@H]1CCC[C@H]2F", "reactions_kcal_mol": [{"product": "OC#C[C@@H]1C=CCC[C@H]1F", "barrier": 58.3, "reaction_energy": 14.2, "error": 0.7}, {"product": "O=C=C[C@@H]1C=CCC[C@H]1F", "barrier": 64.9, "reaction_energy": -16.6, "error": 0.7}, {"product": "O=C=CC1C=C(F)CCC1", "barrier": 69.0, "reaction_energy": -17.1, "error": 0.7}, {"product": "O=C[C@@]12[C@@H]3[C@H]1CCC[C@@]32F", "barrier": 71.0, "reaction_energy": 4.2, "error": 0.7}, {"product": "F.O=C=C1C2=CCCCC12", "barrier": 75.1, "reaction_energy": 34.1, "error": 0.7, "type": "loss of hydrogen fluoride"}]}

* * *

{"reactant": "CC1=P2(F)C1N2C.F[SiH]1CC1", "reactions_kcal_mol": [{"product": "CC1=PN(C)C1CC[SiH](F)F", "barrier": 22.4, "reaction_energy": -66.3, "error": 0.8}, {"product": "CC[SiH](F)CC1=P2(F)C1N2C", "barrier": 55.5, "reaction_energy": -45.8, "error": 0.8}]}

* * *

{"reactant": "B[B-]1(CCO)SC(O)=[S+]1", "reactions_kcal_mol": [{"product": "O=C(S)[S+]1[BH2-]B1CCO", "barrier": 42.4, "reaction_energy": 9.3, "error": 0.6}, {"product": "B[B-]12CCOC(O)(S1)[SH+]2", "barrier": 45.0, "reaction_energy": 15.1, "error": 0.7}]}

* * *

{"reactant": "C=CC(C)(C)SC(C)C(C)C", "reactions_kcal_mol": [{"product": "CC(=S)C(C)C.CC=C(C)C", "barrier": 38.5, "reaction_energy": 15.5, "error": 0.8}, {"product": "C=CC(C)(C)S.CC=C(C)C", "barrier": 71.4, "reaction_energy": 20.5, "error": 0.8}, {"product": "CC(C)[C@H](C)S[C@@]1(C)C[C@H]1C", "barrier": 84.1, "reaction_energy": 5.6, "error": 2.2}, {"product": "C=C=C(C)C.CC(C)C(C)S", "barrier": 88.0, "reaction_energy": 32.8, "error": 0.8}, {"product": "C.C=CC(C)(C)S/C(C)=C/C", "barrier": 110.2, "reaction_energy": 19.3, "error": 0.8, "type": "loss of methane"}]}

* * *

{"reactant": "FCC1(S[SiH3])CC1", "reactions_kcal_mol": [{"product": "FCC(=S)CC[SiH3]", "barrier": 53.8, "reaction_energy": 7.1, "error": 0.5}, {"product": "C/C=C(\\CF)S[SiH3]", "barrier": 65.8, "reaction_energy": -5.3, "error": 2.1}, {"product": "C=CC(CF)S[SiH3]", "barrier": 67.0, "reaction_energy": -3.9, "error": 0.5}, {"product": "CC/C(=C/F)S[SiH3]", "barrier": 70.8, "reaction_energy": -5.9, "error": 2.1}, {"product": "FC1(CS[SiH3])CC1", "barrier": 73.0, "reaction_energy": 1.8, "error": 0.5}, {"product": "FC[C@]12C[C@H]1[SiH2]S2.[H][H]", "barrier": 76.2, "reaction_energy": 22.6, "error": 0.5, "type": "loss of hydrogen"}, {"product": "FC=C1CC1.[SiH3]S", "barrier": 82.9, "reaction_energy": 33.9, "error": 0.5}, {"product": "FCC1([SiH2]S)CC1", "barrier": 90.2, "reaction_energy": -11.4, "error": 0.5}]}

* * *

{"reactant": "CC(C)C(=O)C(=N)Cl", "reactions_kcal_mol": [{"product": "CC(C)C(=O)C#N.Cl", "barrier": 52.2, "reaction_energy": 7.2, "error": 0.6, "type": "loss of hydrogen chloride"}, {"product": "CC1C[NH2+]C(Cl)=C1[O-]", "barrier": 72.1, "reaction_energy": 32.8, "error": 2.1}, {"product": "CC(C)=C(O)C(=N)Cl", "barrier": 79.0, "reaction_energy": 8.2, "error": 0.6, "type": "[1,3] hydrogen shift"}, {"product": "CC(C)C(=O)/N=C\\Cl", "barrier": 88.3, "reaction_energy": -1.3, "error": 2.1}, {"product": "CC(C)=C=O.N=CCl", "barrier": 92.9, "reaction_energy": 29.8, "error": 0.6}]}

* * *

{"reactant": "ClC1=CSC1.OC(Cl)CBr", "reactions_kcal_mol": [{"product": "ClC(CBr)OC1(Cl)CSC1", "barrier": 51.9, "reaction_energy": -18.0, "error": 0.7, "type": "addition"}]}